Calculated reaction energies (gas phase, electronic energies; products apart)

{
 "reactant": "C=C(O)c1c[nH]cn1",
 "reactions_kcal_mol": [
  {
   "product": "C=C(O)C1=NC=NC1",
   "reaction_energy": 18,
   "error": 1,
   "type": "[1,5] hydrogen shift"
  },
  {
   "product": "C=C(O)C1=NCN=C1",
   "reaction_energy": 15,
   "error": 1,
   "type": "[1,5] hydrogen shift"
  },
  {
   "product": "C=C([O-])C1=[N+]=CNC1",
   "reaction_energy": 48,
   "error": 2,
   "type": "[1,4] hydrogen shift"
  },
  {
   "product": "[CH]/N=C(\\C=N)C(=C)O",
   "reaction_energy": 67,
   "error": 1,
   "type": "ring opening"
  },
  {
   "product": "C=C=O.c1c[nH]cn1",
   "reaction_energy": 23,
   "error": 1,
   "type": "loss of ketene"
  },
  {
   "product": "C#Cc1c[nH]cn1.O",
   "reaction_energy": 34,
   "error": 1,
   "type": "loss of water"
  },
  {
   "product": "O=C1CC2NC=C1N2",
   "reaction_energy": 68,
   "error": 1
  }
 ]
}